Calculated reactions, lowest barriers found (gas phase, no zero-point energy; closed-shell steps only; from a machine-learned potential)

From B[C@]1(C)C[C@H](C)C(C)(C)ON1

| product | barrier (kcal/mol) | reaction energy (kcal/mol) | kind |
|---|---|---|---|
| B[C@@](C)(N)C[C@H](C)C(=O)CC | 75.9 ± 2.1 | -30.7 ± 0.8 |  |
| CC1=N[O+](C(C)(C)C(C)C)[BH2-]1 | 106.3 ± 0.8 | -6.7 ± 0.8 |  |